Isomers, calculated energies in kJ/mol (electronic energies, gas phase; best shapes found; machine-learned potential, ±2 kJ/mol)

isomer,energy
CN1COC(N)C1,0
CN(/C=C/N)CO,40
CN(CO)CC=N,41
CN(/[C-]=C/[NH3+])CO,277